Calculated reactions, lowest barriers found (electronic energies, gas phase; relative to separate molecules; machine-learned potential, ±0.7 kcal/mol)

C=P.NCc1ccncc1

| product | barrier (kcal/mol) | reaction energy (kcal/mol) |
|---|---|---|
| NCC1=C[C@H]2CP[C@@H]1C=N2 | 15 | -15 |
| NCC12C=CN(C=C1)CP2 | 28 | +8 |

CN(C)/C=C/C=O.[N-]=[N+]=N

| product | barrier (kcal/mol) | reaction energy (kcal/mol) |
|---|---|---|
| CN(C)/C=C/C(O)N=[N+]=[N-] | 17 | -5 |
| CN(C)C(CC=O)N=[N+]=[N-] | 18 | -8 |
| CN(C)CC(C=O)N=[N+]=[N-] | 36 | -3 |